Loss of hydrogen sulfide, calculated (gas phase, no zero-point energy; products apart; closed-shell steps only; from a machine-learned potential, ±0.6 kcal/mol)

(barrier, reaction energy; kcal/mol)
C[C@@H]1[C@@H](S)C[C@@H]1Br | CC1=CCC1Br.S | 74.4 | 22.4
N=C(S)/C=C\N | N=C=CC=N.S | 52.1 | 36.0
CC(=O)C(C)(C)NCS | C=NC(C)(C)C(C)=O.S | 46.2 | 19.4
BC/C(C)=C(/C)C(S)S | B/C=C(C)/C(C)=C/S.S | 43.7 | 10.6
CC1=C(CS)CC1C | C=C1CC(C)C1=C.S | 55.3 | 21.9
CC[C@@H](Cl)[C@](S)(CC)OC | CC/C(Cl)=C(\CC)OC.S | 66.0 | 21.1